Computed activation energies (gas phase, no zero-point energy; ±0.6 kcal/mol)

CC(=O)NCC(S)Br
1. CC(=O)SC(Br)CN; Ea = 41 kcal/mol
2. Br.CC(=O)NCC=S; Ea = 43 kcal/mol  (loss of hydrogen bromide)
3. C/C(O)=N\CC(S)Br; Ea = 47 kcal/mol  ([1,3] hydrogen shift)
4. C=C(S)Br.CC(=N)O; Ea = 59 kcal/mol
5. C=C(O)NCC(S)Br; Ea = 68 kcal/mol  ([1,3] hydrogen shift)
6. CNC(C)=O.S=CBr; Ea = 80 kcal/mol
7. C.O=C=NCC(S)Br; Ea = 87 kcal/mol  (loss of methane)